[1,2] hydrogen shift, calculated barrier and reaction energy (electronic energies, gas phase; closed-shell steps only; ±0.6 kcal/mol)

(barrier, reaction energy; kcal/mol)
O=C1CN=CN1>>[O-]c1c[nH]c[nH+]1  58.0  +16.4
O=C1NCC=C1Cl>>[O-]C1=C(Cl)C=C[NH2+]1  70.7  +38.8
C/C(=C/N)N1CCOC=N1>>CC([C]N)N1CCOC=N1  65.4  +33.5
C=C1SN=CN1CC>>C=C1SN[C]N1CC  66.7  +28.4
CC1NC2=C1C2>>CC1=[NH+][C-]2CC12  47.8  -20.9
C=NC(C(=O)Cl)C1(C)CC1>>C=[NH+]/C(=C(\[O-])Cl)C1(C)CC1  63.0  +7.7